Easiest reactions found, calculated (electronic energies, gas phase; relative to separate molecules; products apart, ions in contact; closed-shell steps only)

Reactions of FN1CCCCC1=S
1. F.S=C1CCCC=N1; ΔE = -29.8 ± 0.6 kcal/mol; barrier 58.4 ± 0.6 kcal/mol
2. C=CCC/C(S)=N\F; ΔE = 17.4 ± 0.6 kcal/mol; barrier 60.3 ± 0.6 kcal/mol
3. C=CCC/C(S)=N/F; ΔE = 13.1 ± 0.6 kcal/mol; barrier 60.6 ± 0.6 kcal/mol
4. FC(=S)N1CCCC1; ΔE = -48.2 ± 0.6 kcal/mol; barrier 60.9 ± 0.6 kcal/mol
5. C=CCN(F)C(=C)S; ΔE = 32.9 ± 0.6 kcal/mol; barrier 71.7 ± 0.6 kcal/mol
6. F/N=C/CCCC=S; ΔE = 16.6 ± 0.6 kcal/mol; barrier 76.5 ± 0.6 kcal/mol
7. C=CCCC(=S)NF; ΔE = 19.9 ± 0.6 kcal/mol; barrier 85.6 ± 0.6 kcal/mol

Reactions of COCO/C(CN)=[O+]\C
1. C[O+](C)COC(=O)CN; ΔE = 8.0 ± 0.6 kcal/mol; barrier 54.5 ± 0.7 kcal/mol
2. C/[O+]=C(/CN)COCO; ΔE = 7.1 ± 0.6 kcal/mol; barrier 93.8 ± 0.6 kcal/mol

Reactions of COC(C)(C=N)N(C)SC
1. C=S.CNC(C)(C=N)OC; ΔE = 16.3 ± 0.7 kcal/mol; barrier 54.0 ± 0.7 kcal/mol
2. C=C(C=N)N(C)SC.CO; ΔE = 14.8 ± 0.7 kcal/mol; barrier 57.3 ± 0.7 kcal/mol
3. C=O.CSN(C)C1(C)CN1; ΔE = 26.5 ± 0.7 kcal/mol; barrier 71.8 ± 0.8 kcal/mol
4. C=C(C=N)OC.CNSC; ΔE = 19.4 ± 0.7 kcal/mol; barrier 73.0 ± 0.7 kcal/mol
5. CO[C@@]1(C)[C@@H](N)CSN1C; ΔE = -15.2 ± 0.7 kcal/mol; barrier 87.2 ± 0.7 kcal/mol

Reactions of CC1=C(C=N)OC=CC1
1. C[C@@H]1C=C[C@@H]2O[C@]12C=N; ΔE = 13.4 ± 0.6 kcal/mol; barrier 72.5 ± 0.6 kcal/mol
2. CC1=CC[C@@H]2O[C@]12C=N; ΔE = 12.2 ± 0.6 kcal/mol; barrier 76.0 ± 0.6 kcal/mol
3. C[C@@]12C[C@@H]1[C@H]1NC=C2O1; ΔE = 65.6 ± 0.6 kcal/mol; barrier 89.5 ± 0.7 kcal/mol

Reactions of C=C(O)NC(O)CC
1. CC(=N)O.CCC=O; ΔE = 0.8 ± 0.6 kcal/mol; barrier 28.3 ± 0.6 kcal/mol
2. C=C(N)O.CCC=O; ΔE = 13.9 ± 0.6 kcal/mol; barrier 42.2 ± 0.6 kcal/mol
3. C=C(O)/N=C/CC.O; ΔE = 13.9 ± 0.6 kcal/mol; barrier 56.5 ± 0.6 kcal/mol

Reactions of N=C(N)C=O.N=C1CC1(N)O
1. N=C(N)[C@@H](O)O[C@@]1(N)CC1=N; ΔE = -9.4 ± 0.8 kcal/mol; barrier 33.0 ± 0.8 kcal/mol

Reactions of O=C(Cl)CCF.[CH2-][S+](C)C
1. C[S+](C)C.[O-]/C(Cl)=C\CF; ΔE = -10.1 ± 0.7 kcal/mol; barrier 7.5 ± 0.7 kcal/mol

Reactions of CCN=C=CC(=N)O
1. CCN=C=CC(N)=O; ΔE = -11.3 ± 0.6 kcal/mol; barrier 33.3 ± 0.6 kcal/mol
2. C=C.N#CCC(=N)O; ΔE = 1.2 ± 0.6 kcal/mol; barrier 44.5 ± 0.6 kcal/mol
3. CCN=C=CC#N.O; ΔE = 11.4 ± 0.6 kcal/mol; barrier 65.5 ± 0.6 kcal/mol
4. CCN=C=C=C=N.O; ΔE = 37.0 ± 0.6 kcal/mol; barrier 77.9 ± 0.6 kcal/mol

Reactions of CC(C)(C)[N+]#CCO
1. CC(C)(C)C#[N+]CO; ΔE = -2.1 ± 0.6 kcal/mol; barrier 54.3 ± 0.6 kcal/mol
2. CC(C)=[N+]=C(C)CO; ΔE = -13.7 ± 0.6 kcal/mol; barrier 81.8 ± 0.6 kcal/mol
3. C.CC(C)=[N+]=C=CO; ΔE = 29.4 ± 0.6 kcal/mol; barrier 86.9 ± 0.6 kcal/mol
4. CC(C)(C)/[NH+]=C1\CO1; ΔE = 10.8 ± 0.6 kcal/mol; barrier 92.2 ± 0.6 kcal/mol
5. C#[N+]C(C)(C)C.C=O; ΔE = 12.5 ± 0.6 kcal/mol; barrier 105.2 ± 2.1 kcal/mol

Reactions of CB[C@@H](C)[C@@H](C)CC
1. CCC(C)CB(C)C; ΔE = -12.9 ± 0.6 kcal/mol; barrier 45.5 ± 0.6 kcal/mol
2. CB/C(C)=C\C.CC; ΔE = 17.8 ± 0.6 kcal/mol; barrier 89.3 ± 0.6 kcal/mol

Reactions of O=C1CSC[SiH]1CBr
1. O=C1CSC[SiH](Br)C1; ΔE = -41.4 ± 0.6 kcal/mol; barrier 47.0 ± 2.1 kcal/mol
2. O=C1CSCC[SiH]1Br; ΔE = -29.8 ± 0.6 kcal/mol; barrier 56.4 ± 0.6 kcal/mol
3. OC1=CSC[SiH]1CBr; ΔE = 2.4 ± 0.6 kcal/mol; barrier 69.3 ± 0.6 kcal/mol
4. OC1=[Si](CBr)CSC1; ΔE = 29.8 ± 0.6 kcal/mol; barrier 69.9 ± 0.6 kcal/mol
5. C=C1O[SiH]1CBr.C=S; ΔE = 50.3 ± 0.6 kcal/mol; barrier 72.2 ± 2.1 kcal/mol

Reactions of C=C(C)c1c[nH]oc1=O
1. C=C(C)C1(C=N)OC1=O; ΔE = 7.3 ± 0.7 kcal/mol; barrier 46.0 ± 2.1 kcal/mol
2. CC1=C2C(=O)ONC2C1; ΔE = 34.0 ± 0.6 kcal/mol; barrier 57.3 ± 0.6 kcal/mol
3. C=C(C)C1[C]NOC1=O; ΔE = 37.8 ± 0.6 kcal/mol; barrier 70.3 ± 0.6 kcal/mol
4. C=C(C)c1cnoc1O; ΔE = 1.9 ± 0.6 kcal/mol; barrier 106.5 ± 0.7 kcal/mol